Computed reactant, transition state and product (gas phase, electronic energies; ±3 kJ/mol)

B/C(S)=C(\C)C(C)(C)N → C/C(=C1\[BH2-][SH+]1)C(C)(C)N (ring closure (ring of 3))

Start (Å)
B -0.80 1.80 2.30
C -0.15 0.71 1.45
S 1.18 -0.17 2.26
C -0.51 0.42 0.16
C -1.65 1.14 -0.50
C 0.19 -0.61 -0.74
C 1.65 -0.21 -0.95
C 0.08 -2.02 -0.13
N -0.51 -0.71 -2.03
H -1.69 2.49 1.91
H -0.41 1.99 3.41
H 1.10 0.52 3.40
H -2.37 0.42 -0.87
H -1.30 1.69 -1.38
H -2.14 1.84 0.16
H 2.22 -0.14 -0.03
H 2.13 -0.95 -1.60
H 1.69 0.76 -1.45
H 0.55 -2.10 0.84
H -0.97 -2.29 -0.03
H 0.56 -2.73 -0.80
H -0.33 0.12 -2.59
H -0.11 -1.48 -2.54

Saddle point (Å), 10 kJ/mol above the start
B -0.99 1.58 2.40
C -0.25 0.66 1.41
S 0.84 -0.28 2.46
C -0.50 0.42 0.11
C -1.56 1.27 -0.55
C 0.22 -0.61 -0.77
C 1.70 -0.26 -0.86
C 0.03 -2.02 -0.22
N -0.41 -0.61 -2.10
H -2.15 1.45 2.63
H -0.36 2.40 3.01
H 1.36 0.78 3.10
H -2.31 0.65 -1.04
H -1.13 1.92 -1.31
H -2.06 1.91 0.18
H 2.19 -0.25 0.12
H 2.21 -0.99 -1.49
H 1.83 0.73 -1.31
H 0.51 -2.15 0.74
H -1.03 -2.25 -0.12
H 0.47 -2.74 -0.91
H -0.20 0.25 -2.59
H 0.01 -1.36 -2.64

Product (Å), -1 kJ/mol from the start
B -0.87 1.40 2.64
C -0.43 0.69 1.35
S 0.67 -0.11 2.57
C -0.59 0.45 0.05
C -1.67 1.25 -0.63
C 0.21 -0.55 -0.78
C 1.71 -0.26 -0.71
C -0.08 -1.97 -0.31
N -0.26 -0.48 -2.17
H -1.78 0.95 3.27
H -0.36 2.43 2.95
H 1.68 0.76 2.49
H -2.39 0.58 -1.10
H -1.26 1.88 -1.42
H -2.18 1.88 0.09
H 2.10 -0.37 0.30
H 2.25 -0.95 -1.36
H 1.92 0.76 -1.04
H 0.25 -2.12 0.71
H -1.15 -2.17 -0.37
H 0.44 -2.69 -0.95
H 0.04 0.39 -2.60
H 0.17 -1.22 -2.70

Bond lengths, start to saddle to product (Å; atoms in order): B1-S3 2.80, 2.61, 2.16


CN[C@@]1(C)CC[C@H]1N → C=C(NC)C(N)CC

Start (Å)
C 1.20 1.75 -1.16
N 0.67 1.16 0.05
C -0.33 0.13 -0.13
C -1.66 0.74 -0.53
C 0.11 -1.12 -0.96
C 0.49 -1.83 0.35
C -0.36 -0.80 1.12
N 0.25 -0.27 2.33
H 1.63 1.03 -1.87
H 1.98 2.46 -0.89
H 0.42 2.31 -1.69
H 1.40 0.83 0.66
H -1.97 1.48 0.21
H -2.43 -0.03 -0.61
H -1.59 1.24 -1.50
H -0.74 -1.59 -1.46
H 0.91 -0.98 -1.69
H 0.22 -2.88 0.46
H 1.54 -1.71 0.60
H -1.38 -1.17 1.26
H 0.26 -0.98 3.05
H -0.29 0.51 2.68

Saddle point (Å), 290 kJ/mol above the start
C 1.09 2.17 -1.07
N 0.74 1.24 -0.01
C -0.35 0.56 0.07
C -1.50 0.76 -0.83
C -0.11 -1.91 -1.05
C 0.26 -1.76 0.41
C -0.36 -0.52 1.11
N 0.48 -0.14 2.24
H 1.16 1.63 -2.01
H 2.05 2.61 -0.83
H 0.35 2.95 -1.15
H 1.42 0.99 0.70
H -2.43 0.70 -0.27
H -1.39 -0.14 -1.47
H -1.45 1.67 -1.41
H -1.09 -2.42 -1.15
H 0.62 -2.55 -1.55
H 0.04 -2.60 1.10
H 1.35 -1.59 0.47
H -1.40 -0.73 1.38
H 0.89 -0.97 2.63
H -0.05 0.31 2.98

Product (Å), -48 kJ/mol from the start
C 1.13 2.41 -0.89
N 0.95 1.15 -0.20
C -0.33 0.66 -0.03
C -1.42 1.11 -0.66
C -0.31 -2.23 -0.95
C 0.30 -1.75 0.36
C -0.39 -0.51 0.93
N 0.28 -0.14 2.18
H 0.87 2.29 -1.95
H 2.17 2.70 -0.83
H 0.50 3.20 -0.48
H 1.51 1.03 0.63
H -2.37 0.63 -0.50
H -0.19 -1.48 -1.73
H -1.39 1.93 -1.36
H -1.38 -2.42 -0.83
H 0.16 -3.15 -1.28
H 0.23 -2.54 1.11
H 1.36 -1.53 0.23
H -1.45 -0.75 1.07
H 0.36 -0.94 2.78
H -0.27 0.56 2.67

Changing bonds at start, saddle and product (Å; atoms numbered as listed): C3-C5 1.56, 2.73, 3.03; C4-H14 1.09, 1.11, 3.06; C5-H14 2.79, 2.22, 1.09